Computed activation energies (gas phase, electronic energies; closed-shell steps only; ±0.8 kcal/mol)

From O[C@@H]1[C@@H](F)[C@@]12CCO2
- O=CC1(CF)CCO1: barrier 48.2 kcal/mol

* * *

From C=C(NN)C1=CCCCC1O
- C/C(=N/N)C1=CCCCC1O: barrier 57.4 kcal/mol
- C=C(/C=C/CCCC=O)NN: barrier 87.3 kcal/mol